Calculated reactions (gas phase, no zero-point energy; relative to separate molecules; ±0.018 eV)

C=C=C=NC1CCC1
→ C=C[C]N=C1CCC1: Ea = 2.30 eV


CCSP(C)O
→ CCS.CP=O: Ea = 1.81 eV
→ C=PSCC.O: Ea = 2.84 eV
→ C.CCSP=O: Ea = 2.86 eV


C1OOOS1.C=C1BP1
→ C=C=P[BH2-][O+]1CSOO1: Ea = 0.76 eV